Easiest reactions found, calculated (electronic energies, gas phase; relative to separate molecules; products apart, ions in contact; closed-shell steps only; machine-learned potential)

CC(C)CC(CO)OCN

| product | barrier (kJ/mol) | reaction energy (kJ/mol) |
|---|---|---|
| C=N.CC(C)CC(O)CO | 237 ± 3 | 66 ± 3 |
| C=C(CC(C)C)OCN.O | 314 ± 3 | 22 ± 3 |
| C=O.CC(C)CCOCN | 406 ± 3 | 84 ± 3 |

C=C=CS/N=C/C

| product | barrier (kJ/mol) | reaction energy (kJ/mol) |
|---|---|---|
| C=CC=S.CC#N | 140 ± 2 | -90 ± 2 |

C1=CCCC1.OC1(Br)CC=N1

| product | barrier (kJ/mol) | reaction energy (kJ/mol) |
|---|---|---|
| OC1=N[C@H]([C@H]2CCC[C@@H]2Br)C1 | 126 ± 3 | -153 ± 3 |
| O[C@]1(Br)C[C@H]([C@H]2C=CCC2)N1 | 137 ± 3 | -118 ± 3 |
| OC1(Br)C=CN1C1CCCC1 | 195 ± 3 | -38 ± 3 |

C#CCC(C)(F)CNC

| product | barrier (kJ/mol) | reaction energy (kJ/mol) |
|---|---|---|
| C#C/C=C(/C)CNC.F | 249 ± 3 | 57 ± 3 |
| C#CC/C(C)=C/NC.F | 258 ± 3 | 57 ± 3 |
| C#CCC(=C)CNC.F | 264 ± 3 | 77 ± 3 |
| CN1C=CCC(C)(F)C1 | 325 ± 3 | -139 ± 3 |
| C=C1CC(C)(F)CN1C | 331 ± 3 | -137 ± 3 |

CC1(C)CCC(=O)C1CO

| product | barrier (kJ/mol) | reaction energy (kJ/mol) |
|---|---|---|
| C=O.CC1(C)C=C(O)CC1 | 178 ± 2 | 139 ± 2 |
| C=C(C)CC/C(O)=C/CO | 303 ± 2 | 119 ± 2 |
| CC1(C)CC=C(O)C1CO | 332 ± 2 | 52 ± 2 |
| C.C=O.CC1=CC(=O)CC1 | 396 ± 2 | 146 ± 2 |
| C=O.CC1(C)CCC(=O)C1 | 417 ± 2 | 90 ± 2 |
| CC1(C)CCC(=O)CC1O | 421 ± 2 | -10 ± 2 |

C#CC1=C(C)NCN1

| product | barrier (kJ/mol) | reaction energy (kJ/mol) |
|---|---|---|
| C=C=C1NCNC1=C | 204 ± 2 | 7 ± 2 |
| C#C[C-]1[NH2+]CN=C1C | 244 ± 2 | 111 ± 2 |
| C#CC1=C(C)[NH2+]C[N-]1 | 263 ± 2 | 154 ± 2 |
| C#C[C-]1[NH+]=CNC1C | 271 ± 2 | 116 ± 2 |
| C=C=C1[N-]C[NH+]=C1C | 289 ± 2 | 106 ± 9 |
| C#C[C@]12NCN1[C@H]2C | 290 ± 9 | 167 ± 2 |
| C#CC(N=C)C(C)=N | 308 ± 2 | 44 ± 2 |

C/C=C1\CC[C@H]1[C@@H](N)Br

| product | barrier (kJ/mol) | reaction energy (kJ/mol) |
|---|---|---|
| C/C=C1\CCC1C=[NH2+].[Br-] | 102 ± 3 | 54 ± 3 |
| Br.C/C=C1\CC\C1=C/N | 304 ± 3 | 88 ± 3 |

C=C(C)C(CS)C(=O)OC

| product | barrier (kJ/mol) | reaction energy (kJ/mol) |
|---|---|---|
| C=C(C)C1CSC1=O.CO | 212 ± 3 | 91 ± 3 |
| C=C(C)/C(CS)=C(\O)OC | 308 ± 3 | 97 ± 3 |
| C=C(C)[C@]1(CS)O[C@H]1OC | 401 ± 9 | 151 ± 3 |
| CC1(C)COC(=O)C1CS | 402 ± 3 | -84 ± 3 |